Easiest reactions found, calculated (electronic energies, gas phase; reactants and products apart; closed-shell steps only)

{
  "reactant": "C/N=C(/C(C)C)C(C)(N)OC",
  "reactions_kj_mol": [
    {
      "product": "C/N=C(\\C(C)=O)C(C)C.CN",
      "barrier": 301,
      "reaction_energy": 16,
      "error": 3,
      "type": "loss of methylamine"
    },
    {
      "product": "C=C(OC)/C(=N\\C)C(C)C.N",
      "barrier": 308,
      "reaction_energy": 50,
      "error": 3,
      "type": "loss of ammonia"
    }
  ]
}
{
  "reactant": "ClC1NN1",
  "reactions_kj_mol": [
    {
      "product": "[NH-]/[NH+]=C/Cl",
      "barrier": 172,
      "reaction_energy": 42,
      "error": 1,
      "type": "ring opening"
    },
    {
      "product": "N=CNCl",
      "barrier": 200,
      "reaction_energy": -53,
      "error": 8
    },
    {
      "product": "C1=NN1.Cl",
      "barrier": 219,
      "reaction_energy": 124,
      "error": 1,
      "type": "loss of hydrogen chloride"
    },
    {
      "product": "NN[C]Cl",
      "barrier": 289,
      "reaction_energy": 61,
      "error": 1
    }
  ]
}
{
  "reactant": "CCCC(S)S.CSc1nc(Br)co1",
  "reactions_kj_mol": [
    {
      "product": "CCC[C@H](S)S[C@@]1(Br)COC(SC)=N1",
      "barrier": 172,
      "reaction_energy": -54,
      "error": 9,
      "type": "addition"
    },
    {
      "product": "CCC[C@H](S)S[C@H]1OC(SC)=N[C@@H]1Br",
      "barrier": 215,
      "reaction_energy": -75,
      "error": 4,
      "type": "addition"
    },
    {
      "product": "CSC1(CCCC(S)S)N=C(Br)CO1",
      "barrier": 273,
      "reaction_energy": -34,
      "error": 4,
      "type": "addition"
    }
  ]
}
{
  "reactant": "OC1CC(S)=C=CO1",
  "reactions_kj_mol": [
    {
      "product": "OC1CC(=S)C=CO1",
      "barrier": 90,
      "reaction_energy": -197,
      "error": 2,
      "type": "[1,3] hydrogen shift"
    },
    {
      "product": "C#CC(=C)S.O=CO",
      "barrier": 143,
      "reaction_energy": -38,
      "error": 2,
      "type": "retro-[4+2] cycloaddition"
    },
    {
      "product": "O=CCC(S)=C=CO",
      "barrier": 185,
      "reaction_energy": -57,
      "error": 2
    },
    {
      "product": "C#CC(=S)CC(O)O",
      "barrier": 198,
      "reaction_energy": -54,
      "error": 3
    },
    {
      "product": "C#CC(S)CC(=O)O",
      "barrier": 220,
      "reaction_energy": -144,
      "error": 2
    },
    {
      "product": "S[C@]12C=CO[C@H](C1)O2",
      "barrier": 298,
      "reaction_energy": -86,
      "error": 2
    }
  ]
}
{
  "reactant": "C=C(C)C(C)PBr",
  "reactions_kj_mol": [
    {
      "product": "C[C@H]1CP(Br)[C@H]1C",
      "barrier": 221,
      "reaction_energy": -27,
      "error": 2
    },
    {
      "product": "C/C=C(/C)CPBr",
      "barrier": 222,
      "reaction_energy": -5,
      "error": 9,
      "type": "[1,3] shift of a group"
    },
    {
      "product": "CC1P(Br)C1(C)C",
      "barrier": 223,
      "reaction_energy": -21,
      "error": 9
    },
    {
      "product": "C=CC(=C)C.PBr",
      "barrier": 225,
      "reaction_energy": 113,
      "error": 2
    },
    {
      "product": "C.C=C1C(C)P1Br",
      "barrier": 401,
      "reaction_energy": 109,
      "error": 2,
      "type": "loss of methane"
    }
  ]
}
{
  "reactant": "NC(O)(S)NCC(O)O",
  "reactions_kj_mol": [
    {
      "product": "NC(O)([S-])[NH2+]CC(O)O",
      "barrier": 138,
      "reaction_energy": 62,
      "error": 3,
      "type": "[1,3] hydrogen shift"
    },
    {
      "product": "[NH3+]C(O)([S-])NCC(O)O",
      "barrier": 144,
      "reaction_energy": 60,
      "error": 3,
      "type": "[1,3] hydrogen shift"
    },
    {
      "product": "NC(=S)NCC(O)O.O",
      "barrier": 157,
      "reaction_energy": -24,
      "error": 3,
      "type": "loss of water"
    },
    {
      "product": "NC(O)(S)NCC=O.O",
      "barrier": 228,
      "reaction_energy": 64,
      "error": 3,
      "type": "loss of water"
    }
  ]
}
{
  "reactant": "CC1(N)C=CCP1",
  "reactions_kj_mol": [
    {
      "product": "CC1=PCC=C1.N",
      "barrier": 196,
      "reaction_energy": 17,
      "error": 2,
      "type": "loss of ammonia"
    },
    {
      "product": "Cc1ccc[pH]1.N",
      "barrier": 214,
      "reaction_energy": 30,
      "error": 2,
      "type": "loss of ammonia"
    },
    {
      "product": "C.Nc1ccc[pH]1",
      "barrier": 287,
      "reaction_energy": 46,
      "error": 2,
      "type": "loss of methane"
    },
    {
      "product": "C=C/C=C(/C)PN",
      "barrier": 300,
      "reaction_energy": 28,
      "error": 2
    },
    {
      "product": "C=C1C=CCP1.N",
      "barrier": 307,
      "reaction_energy": 49,
      "error": 2,
      "type": "loss of ammonia"
    },
    {
      "product": "C[C@]12N[C@H]1CCP2",
      "barrier": 329,
      "reaction_energy": 55,
      "error": 2
    }
  ]
}
{
  "reactant": "N=C1C[C@H](N)[C@@H]2C[C@H]12",
  "reactions_kj_mol": [
    {
      "product": "C=C(N)[C@H]1C[C@H]1C=N",
      "barrier": 226,
      "reaction_energy": 62,
      "error": 3
    },
    {
      "product": "C=C1N[C@H](N)[C@@H]2C[C@H]12",
      "barrier": 316,
      "reaction_energy": 18,
      "error": 10,
      "type": "[1,3] shift of a group"
    },
    {
      "product": "NC1=CCC=C(N)C1",
      "barrier": 323,
      "reaction_energy": -53,
      "error": 2
    },
    {
      "product": "NC1=C[C@H](N)[C@@H]2C[C@H]12",
      "barrier": 351,
      "reaction_energy": 20,
      "error": 2
    },
    {
      "product": "C[C@H](N)[C@@H]1C[C@@H]1C#N",
      "barrier": 395,
      "reaction_energy": -4,
      "error": 3
    },
    {
      "product": "N=CCC(=N)C1CC1",
      "barrier": 409,
      "reaction_energy": 59,
      "error": 2
    },
    {
      "product": "N#CCC(N)C1CC1",
      "barrier": 410,
      "reaction_energy": 2,
      "error": 3
    },
    {
      "product": "CC(=N)[C@H]1C[C@H]1C=N",
      "barrier": 413,
      "reaction_energy": 48,
      "error": 2
    }
  ]
}
{
  "reactant": "O[C@]12C[C@H]1CN2.[SiH3]/C=C1\\CN1",
  "reactions_kj_mol": [
    {
      "product": "[SiH3]C[C@@]1(O[C@]23C[C@H]2CN3)CN1",
      "barrier": 188,
      "reaction_energy": -90,
      "error": 3,
      "type": "addition"
    }
  ]
}
{
  "reactant": "O=C=C=C1CCPC(=O)N1O",
  "reactions_kj_mol": [
    {
      "product": "O=C1PCCC(C#CO)=[N+]1[O-]",
      "barrier": 211,
      "reaction_energy": 152,
      "error": 3,
      "type": "[1,6] hydrogen shift"
    },
    {
      "product": "O=C=C=C1CCP=C(O)N1O",
      "barrier": 224,
      "reaction_energy": 43,
      "error": 4,
      "type": "[1,3] hydrogen shift"
    },
    {
      "product": "O=C=C=C(CCP=C=O)NO",
      "barrier": 270,
      "reaction_energy": 67,
      "error": 3
    },
    {
      "product": "O=C1C#CCCPC(=O)NO1",
      "barrier": 285,
      "reaction_energy": 35,
      "error": 3
    },
    {
      "product": "O=CC#CCCPC(=O)N=O",
      "barrier": 285,
      "reaction_energy": 199,
      "error": 9
    }
  ]
}
{
  "reactant": "O=C=NC([SiH3])Cl",
  "reactions_kj_mol": [
    {
      "product": "O=C(Cl)/N=C\\[SiH3]",
      "barrier": 166,
      "reaction_energy": 46,
      "error": 2,
      "type": "[1,3] shift of a group"
    },
    {
      "product": "O=C=NC[SiH2]Cl",
      "barrier": 176,
      "reaction_energy": -164,
      "error": 2
    },
    {
      "product": "O=CN1[SiH2]C1Cl",
      "barrier": 241,
      "reaction_energy": 46,
      "error": 2
    },
    {
      "product": "O=C=N[SiH2]CCl",
      "barrier": 251,
      "reaction_energy": -168,
      "error": 2
    },
    {
      "product": "[SiH3]OC1=NC1Cl",
      "barrier": 256,
      "reaction_energy": 75,
      "error": 2
    },
    {
      "product": "Cl.O=C=NC=[SiH2]",
      "barrier": 274,
      "reaction_energy": 141,
      "error": 9,
      "type": "loss of hydrogen chloride"
    },
    {
      "product": "O=C/N=C(\\[SiH3])Cl",
      "barrier": 322,
      "reaction_energy": 52,
      "error": 2,
      "type": "[1,3] hydrogen shift"
    }
  ]
}
{
  "reactant": "CS/C=C(/C)N",
  "reactions_kj_mol": [
    {
      "product": "C[NH2+]/C(C)=C\\[S-]",
      "barrier": 250,
      "reaction_energy": 93,
      "error": 9,
      "type": "[1,4] shift of a group"
    },
    {
      "product": "C.CC(=N)C=S",
      "barrier": 268,
      "reaction_energy": 75,
      "error": 2,
      "type": "loss of methane"
    },
    {
      "product": "[CH2-]/C([NH3+])=C/SC",
      "barrier": 324,
      "reaction_energy": 235,
      "error": 2,
      "type": "[1,3] hydrogen shift"
    }
  ]
}